Calculated barriers (electronic energies, gas phase; relative to separate molecules; closed-shell steps only; machine-learned potential)

CC(CC=N)C(N)=O
- CC(CC=N)C(=N)O: Ea = 51 ± 1 kcal/mol  ([1,3] hydrogen shift)
- C[C@H]1C[C@@H](N)NC1=O: Ea = 60 ± 1 kcal/mol
- C[C@H]1C[C@H](N)OC1=N: Ea = 61 ± 1 kcal/mol
- C[C@H]1C[C@@H](N)OC1=N: Ea = 61 ± 1 kcal/mol
- C[C@H]1CC=N[C@@]1(N)O: Ea = 62 ± 1 kcal/mol
- C[C@H]1C=CN[C@]1(N)O: Ea = 64 ± 1 kcal/mol
- CC1CC=NC1=O.N: Ea = 64 ± 1 kcal/mol  (loss of ammonia)
- C=CC(N)=O.C=CN: Ea = 65 ± 1 kcal/mol
- C[C@H]1CC=N[C@]1(N)O: Ea = 65 ± 1 kcal/mol
- CCCC=N.N=C=O: Ea = 90 ± 1 kcal/mol  (loss of isocyanic acid)
- C#N.CC(C)C(N)=O: Ea = 108 ± 1 kcal/mol  (loss of hydrogen cyanide)

C[C@H]1COC(=S)C[C@@H]1C
- C=C(C)C(C)CC(=O)S: Ea = 60 ± 1 kcal/mol
- C[C@H]1C=C(S)OC[C@@H]1C: Ea = 60 ± 1 kcal/mol  ([1,3] hydrogen shift)
- C=CC(C)COC(=C)S: Ea = 62 ± 1 kcal/mol
- C=C(C)C(C)CC(O)=S: Ea = 72 ± 1 kcal/mol
- C[C@@H]1[C@@H](C)C[C@]2(S)O[C@H]12: Ea = 74 ± 1 kcal/mol
- C[C@H]1CC(=S)C[C@H]1CO: Ea = 94 ± 1 kcal/mol

C/C=C1\[SiH2]SC1(S)SC
- C/C=C1\[SiH2]S[S+](C)[C-]1S: Ea = 26 ± 1 kcal/mol  ([1,2] shift of a group)

C=NNSC
- C#N.CSN: Ea = 43 ± 2 kcal/mol  (loss of hydrogen cyanide)
- C=S.CN=N: Ea = 45 ± 1 kcal/mol
- CC/N=[NH+]\[S-]: Ea = 54 ± 1 kcal/mol  ([1,4] shift of a group)
- C#[N+][NH-].CS: Ea = 57 ± 1 kcal/mol  (loss of methanethiol)
- C/N=N/SC: Ea = 62 ± 1 kcal/mol  ([1,3] hydrogen shift)
- C=NN.C=S: Ea = 64 ± 1 kcal/mol

S=C=C=CCl
- C#CC(=S)Cl: Ea = 54 ± 1 kcal/mol  ([1,3] shift of a group)
- S=CC#CCl: Ea = 89 ± 1 kcal/mol  ([1,3] hydrogen shift)

C/C(O)=C\N.NC1N=CS1
- CC(=O)[C@H](N)[C@@H]1N[C@H](N)S1: Ea = 13 ± 1 kcal/mol  (addition)
- C[C@](O)(C=N)[C@@H]1N[C@H](N)S1: Ea = 25 ± 1 kcal/mol  (addition)